Calculated reactions, lowest barriers found (gas phase, no zero-point energy; reactants and products apart)

reactant: O=Cc1ccncc1.c1ccoc1
product: C1=C[C@H]2O[C@@H]1O[C@@H]2c1ccncc1
reaction energy: 15 ± 4 kJ/mol
barrier: 102 ± 4 kJ/mol

reactant: O=Cc1ccncc1.c1ccoc1
product: O=CC1=C[C@H]2N=C[C@@H]1[C@H]1C=CO[C@H]12
reaction energy: 20 ± 4 kJ/mol
barrier: 133 ± 4 kJ/mol

reactant: O=Cc1ccncc1.c1ccoc1
product: O=CC1=C[C@H]2N=C[C@@H]1[C@H]1OC=C[C@H]12
reaction energy: 22 ± 4 kJ/mol
barrier: 144 ± 4 kJ/mol

reactant: O=Cc1ccncc1.c1ccoc1
product: O=CC12C=CN(C=C1)[C@H]1OC=C[C@H]12
reaction energy: 120 ± 4 kJ/mol
barrier: 209 ± 4 kJ/mol

reactant: O=Cc1ccncc1.c1ccoc1
product: O=CC1=CCN=CC1c1ccco1
reaction energy: 16 ± 4 kJ/mol
barrier: 209 ± 4 kJ/mol

reactant: O=Cc1ccncc1.c1ccoc1
product: O=C(c1ccncc1)C1C=CCO1
reaction energy: -24 ± 4 kJ/mol
barrier: 210 ± 4 kJ/mol

reactant: O=Cc1ccncc1.c1ccoc1
product: O=CC1=CCN=CC1c1ccoc1
reaction energy: 21 ± 4 kJ/mol
barrier: 244 ± 4 kJ/mol

reactant: O=Cc1ccncc1.c1ccoc1
product: O=Cc1ccncc1C1C=CCO1
reaction energy: -16 ± 4 kJ/mol
barrier: 244 ± 4 kJ/mol

* * *

reactant: CC(=O)OC=O.c1ccoc1
product: C[C@]1(OC=O)O[C@H]2C=C[C@@H]1O2
reaction energy: 36 ± 2 kJ/mol
barrier: 137 ± 2 kJ/mol

reactant: CC(=O)OC=O.c1ccoc1
product: CC(=O)O[C@H]1C=CO[C@H]1C=O
reaction energy: 3 ± 2 kJ/mol
barrier: 174 ± 2 kJ/mol

reactant: CC(=O)OC=O.c1ccoc1
product: CC(=O)OC(=O)C1C=CCO1
reaction energy: -28 ± 2 kJ/mol
barrier: 188 ± 2 kJ/mol

reactant: CC(=O)OC=O.c1ccoc1
product: C=C(OC=O)OC1C=COC1
reaction energy: 88 ± 2 kJ/mol
barrier: 207 ± 2 kJ/mol

reactant: CC(=O)OC=O.c1ccoc1
product: CC(=O)O[C@H]1OC=C[C@H]1C=O
reaction energy: -11 ± 2 kJ/mol
barrier: 211 ± 2 kJ/mol

* * *

reactant: CS(=O)(=O)C=O.c1ccoc1
product: CS(=O)O.O=Cc1ccoc1
reaction energy: -33 ± 3 kJ/mol
barrier: 179 ± 3 kJ/mol

reactant: CS(=O)(=O)C=O.c1ccoc1
product: CS1(=O)=COC2OC=CC2O1
reaction energy: 184 ± 3 kJ/mol
barrier: 288 ± 9 kJ/mol

reactant: CS(=O)(=O)C=O.c1ccoc1
product: CS1(=O)=COC2C=COC2O1
reaction energy: 193 ± 3 kJ/mol
barrier: 306 ± 4 kJ/mol

reactant: CS(=O)(=O)C=O.c1ccoc1
product: CS(=O)(O)=COc1ccco1
reaction energy: 165 ± 3 kJ/mol
barrier: 309 ± 4 kJ/mol

* * *

reactant: C#CCC=O.NN
product: NN/C=C1/CC1O
reaction energy: -31 ± 2 kJ/mol
barrier: 161 ± 2 kJ/mol